Loss of hydrogen cyanide, calculated barrier and reaction energy (gas phase, electronic energies; products apart; closed-shell steps only; machine-learned potential)

(barrier, reaction energy; kcal/mol)
N=CC1COCNC1=O | C#N.OC1=CCOCN1 | 43 ± 1 | 29 ± 1
C=CC(OC#N)c1ccc(N)cc1 | C#N.C=CC(=O)c1ccc(N)cc1 | 71 ± 2 | -5 ± 1
N#CC1(O)NN1 | C#N.O=C1NN1 | 71 ± 1 | 14 ± 1
C=CC([SiH3])OC#N | C#N.C=CC(=O)[SiH3] | 70 ± 2 | 1 ± 1
C=CC1(C)C=C1ON=C | C#N.C=CC1(C)CC1=O | 24 ± 1 | -49 ± 1
C=CC(OC#N)[Si](C)(C)C | C#N.C=CC(=O)[Si](C)(C)C | 70 ± 2 | 3 ± 1
N=CC1COCNC1=O | C#N.O=C1CCOCN1 | 96 ± 1 | 9 ± 1
C=NC1(C=N)CN1[SiH3] | C#N.N/C=C1\CN1[SiH3] | 58 ± 1 | 19 ± 1
C=NC1(C=N)CN1[SiH3] | C#N.C/N=C1\CN1[SiH3] | 50 ± 1 | 15 ± 1
CCCON(C)C=N | C#N.CCCONC | 61 ± 1 | 15 ± 1